Computed reactions, easiest found (gas phase, electronic energies; reactants and products apart; closed-shell steps only; from a machine-learned potential)

{"reactant": "CC/C(F)=C1\\CCN1", "reactions_kcal_mol": [{"product": "CCC1(F)CCC1=N", "barrier": 50.4, "reaction_energy": -13.2, "error": 2.1, "type": "[1,3] shift of a group"}, {"product": "CC=C=C1CCN1.F", "barrier": 69.2, "reaction_energy": 26.0, "error": 0.6, "type": "loss of hydrogen fluoride"}, {"product": "CCC1=C(F)NCC1", "barrier": 97.8, "reaction_energy": -21.0, "error": 0.6}]}
{"reactant": "F[C@@H]1[C@H]2CSN12.O[SiH2]P", "reactions_kcal_mol": [{"product": "O[SiH2]N1[C@H](F)[C@H]1CSP", "barrier": 28.5, "reaction_energy": -59.5, "error": 0.6}]}
{"reactant": "C=C1CC(F)O1.ON1C[C@@H]2C[C@@H]21", "reactions_kcal_mol": [{"product": "C[C@]1(ON2C[C@@H]3C[C@@H]32)C[C@@H](F)O1", "barrier": 44.7, "reaction_energy": -20.3, "error": 0.8, "type": "addition"}]}
{"reactant": "CC[C@@]1(C)CC(=N)BC[C@H]1O", "reactions_kcal_mol": [{"product": "CCC1(C)C=CBC(=N)C1.O", "barrier": 50.7, "reaction_energy": 7.3, "error": 0.8, "type": "loss of water"}, {"product": "CCC1(C)C=[O+][BH-](C)C(=N)C1", "barrier": 85.8, "reaction_energy": -4.3, "error": 0.8}, {"product": "CCC(C)(C)C(O)CBC#N", "barrier": 96.8, "reaction_energy": -6.8, "error": 0.8}]}